Loss of water: 10 computed examples (gas phase, electronic energies; products apart; closed-shell steps only; machine-learned potential)

barrier, reaction energy in kcal/mol
CCC1(O)NC=CS1 → CCc1nccs1.O: 42.1 ± 0.6, -7.8 ± 0.6
O=CNNCO → C=NNC=O.O: 50.2 ± 0.4, +7.8 ± 0.4
C=CCC(O)PC → C=CC/C=P\C.O: 57.5 ± 0.5, +12.2 ± 0.5
CCC[C@@H](N=O)[C@](N)(O)CO → CCCC(N=O)C(=N)CO.O: 58.1 ± 0.8, +14.0 ± 0.8
C=CCC(O)PC → C=C/C=C/PC.O: 68.5 ± 0.5, +7.1 ± 0.5
N[C@@]12O[C@@H]1CC[C@H]2O → N[C@]12C=CC[C@H]1O2.O: 73.5 ± 0.6, +18.0 ± 0.6
CC(O)CC(=O)C=C=O → C=CCC(=O)C=C=O.O: 73.7 ± 0.4, +18.9 ± 0.4
C=C(C)[C@@](C)(O)[C@H](O)CBr → C=C(C)C(C)(O)/C=C/Br.O: 74.1 ± 0.7, +17.3 ± 0.7
C[Si](C)(C)CC(=O)CCCO → C=CCC(=O)C[Si](C)(C)C.O: 74.5 ± 0.8, +13.5 ± 0.8
C=C=C(O[SiH2]C)C(O)CO → C=C=C(O[SiH2]C)C(=C)O.O: 76.0 ± 0.7, +6.4 ± 0.7